[1,4] hydrogen shift, calculated (electronic energies, gas phase; closed-shell steps only; from a machine-learned potential)

(reaction energy; kcal/mol)
- C/C=N/C1=CC(CS)C1 → CC=[N+]=C1CC(C[S-])C1: 41 ± 2
- C=C1CCC(C)N1C → CC1=[N+](C)[C-](C)CC1: 34 ± 1
- C=C=CNN → C=C[CH-][NH+]=N: -6 ± 1
- C/C=C1/C(=N)NCN1C → CC[c-]1c(=N)[nH]c[n+]1C: 8 ± 1
- [SiH3]n1ccnn1 → [SiH2]=[N+]1[CH-]CN=N1: 61 ± 1
- C/C=C1/C(=N)NCN1C → CCC1=[N+](C)C[N-]C1=N: 15 ± 1
- OB(O)c1cnn[nH]1 → O=[B-](O)C1=[NH+]N=NC1: 54 ± 1
- O=[N+]([O-])c1cnn[nH]1 → [O-]N(O)C1=[N+]=NN=C1: 23 ± 1
- C=C(C)OC#CSC → C=[S+]/[C-]=C/OC(=C)C: 27 ± 1
- OB(O)n1ccnn1 → O=[B-](O)n1ccn[nH+]1: 25 ± 1